Reactions found by calculation (electronic energies, gas phase; products apart; closed-shell steps only)

CC[C@:1]1(N)[CH2:2][C@@H:3](SC)[CH2:4]1 → CC[C:1](N)=[CH2:4].CS[CH:3]=[CH2:2] (retro-[2+2] cycloaddition): broken C1-C2, C3-C4; Ea = 62.2 ± 2.1 kcal/mol   ΔE = 17.2 ± 0.6 kcal/mol

CC[C@@:1]1([NH2:2])C[C@H](SC)[CH2:3]1 → CC[C:1]1=[CH:3]C(SC)C1.[NH3:2] (loss of ammonia): broken C1-N2, C3-H4; formed N2-H4; Ea = 71.5 ± 0.6 kcal/mol   ΔE = 19.4 ± 0.6 kcal/mol

CC[C@:1]1([NH2:2])C[C@@H](SC)[CH2:3]1 → CC[C:1](CC(SC)[CH3:3])=[NH:2] (rearrangement): broken C1-C3, N2-H4; formed C3-H4; Ea = 85.5 ± 0.6 kcal/mol   ΔE = -9.1 ± 0.6 kcal/mol


C#C[C@H:1](C)[C@@:2]1(CC)C(=[NH:4])[CH2:3]1 → C#C/[C:1](C)=[C:2](/CC)C(=[CH2:3])[NH2:4] (rearrangement): broken C1-H5, C2-C3; formed N4-H5; Ea = 51.7 ± 2.1 kcal/mol   ΔE = -21.2 ± 0.7 kcal/mol

C#C[C@@H](C)[C@@:1]1(CC)C[C:2]1=[NH:3] → C#C[C@@H](C)[C@@H:1](CC)C[C:2]#[N:3] (rearrangement): broken C1-C2, N3-H4; formed C1-H4; Ea = 76.5 ± 0.7 kcal/mol   ΔE = -38.3 ± 0.7 kcal/mol